Easiest computed reactions found for C=CCC[Si](C)(C)Cl, by partner (electronic energies, gas phase; reactants and products apart; closed-shell steps only; ±3 kJ/mol)

barrier and reaction energy in kJ/mol
ozone → C[Si](C)(Cl)CCC1COOO1   14   -241
phosphaethene → CPC/C=C/C[Si](C)(C)Cl   61   -139
hydrogen bromide → CC(Br)CC[Si](C)(C)Cl   124   -100
hydrogen chloride → CC(Cl)CC[Si](C)(C)Cl   135   -94
cyclopentadiene → C[Si](C)(Cl)C/C=C/CC1C=CCC1   145   -93
methanethiol → CSC(C)CC[Si](C)(C)Cl   182   -105
silane → C=CCC[SiH](C)C.[SiH3]Cl   198   27
hydroxylamine → CC(CC[Si](C)(C)Cl)NO   211   -100
methylamine → CNC(C)CC[Si](C)(C)Cl   212   -85
ammonia → CC(N)CC[Si](C)(C)Cl   237   -72